Lowest calculated barriers found (gas phase, electronic energies; reactants and products apart; closed-shell steps only; from a machine-learned potential)

# F/C=C/[C@]1(F)C[C@]12CO2

| product | barrier (kJ/mol) | reaction energy (kJ/mol) | kind |
|---|---|---|---|
| O=C1CC(F)=CC(F)C1 | 161 ± 3 | -295 ± 3 |  |
| O=C[C@H]1C[C@@]1(F)/C=C/F | 253 ± 9 | -150 ± 3 |  |
| F.F/C=C/C1=CC12CO2 | 296 ± 3 | 98 ± 3 | loss of hydrogen fluoride |
| OCC1=CC1(F)/C=C/F | 302 ± 3 | -27 ± 3 |  |

# C=CC(=C=O)C(C)CN

| product | barrier (kJ/mol) | reaction energy (kJ/mol) | kind |
|---|---|---|---|
| CC=C=C(C)CN.[C-]#[O+] | 276 ± 3 | 55 ± 3 | loss of carbon monoxide |
| C[C@H](CN)[C@]12C[C@H]1C2=O | 279 ± 3 | 87 ± 3 |  |
| C/C=C\N.C=CC=C=O | 364 ± 3 | 85 ± 3 |  |

# C1CC2CC2=N1.CC1=NCC1S

| product | barrier (kJ/mol) | reaction energy (kJ/mol) | kind |
|---|---|---|---|
| C[C@]1([C@]23C[C@H]2CCN3)N=C[C@@H]1S | 61 ± 4 | -238 ± 4 | addition |
| C[C@]1(N2CCC3=C2C3)NC[C@@H]1S | 203 ± 4 | -10 ± 4 | addition |

# C=COC(=S)CCN

| product | barrier (kJ/mol) | reaction energy (kJ/mol) | kind |
|---|---|---|---|
| C=COC(=C)S.C=N | 186 ± 2 | 155 ± 2 |  |
| C=CO/C([S-])=C\C[NH3+] | 216 ± 2 | 137 ± 2 | [1,3] hydrogen shift |
| C#C.NCCC(=O)S | 242 ± 2 | 107 ± 2 | loss of acetylene |
| CC=O.NCC=C=S | 264 ± 2 | 86 ± 2 | loss of acetaldehyde |
| C=CO/C(S)=C/CN | 266 ± 2 | 64 ± 2 | [1,3] hydrogen shift |
| C=COC1(S)CCN1 | 300 ± 2 | 73 ± 2 |  |
| C=COC(C)=S.C=N | 400 ± 3 | 90 ± 2 |  |
| S=C1CCNCCO1 | 462 ± 3 | -31 ± 2 |  |

# C=CC(C)SN.CC#CN=C=O

| product | barrier (kJ/mol) | reaction energy (kJ/mol) | kind |
|---|---|---|---|
| C=C=C(N=C=O)[C@H](C)[C@@H](C)SN | 144 ± 4 | -117 ± 4 | addition |

# CCCC(CCO)SS

| product | barrier (kJ/mol) | reaction energy (kJ/mol) | kind |
|---|---|---|---|
| CCCC(CCO)[SH]=S | 177 ± 3 | 83 ± 3 | [1,2] hydrogen shift |
| CC/C=C/CCO.S=[SH2] | 230 ± 3 | 222 ± 3 |  |
| C=CC(CCC)SS.O | 304 ± 3 | 52 ± 3 | loss of water |
| C=O.CCCC(C)SS | 396 ± 3 | 82 ± 3 | loss of formaldehyde |

# COC#CCCl.F[C@H]1O[C@@H]1CCl

| product | barrier (kJ/mol) | reaction energy (kJ/mol) | kind |
|---|---|---|---|
| CO/C(F)=C(\CCl)C(C=O)CCl | 120 ± 4 | -293 ± 4 |  |

# C=COC(C)(CS)ON

| product | barrier (kJ/mol) | reaction energy (kJ/mol) | kind |
|---|---|---|---|
| C/C(=C\S)ON.CC=O | 181 ± 3 | 36 ± 3 | loss of acetaldehyde |
| C[C@H]1O[C@@](C)(ON)CS1 | 199 ± 3 | -87 ± 3 |  |
| C=C(CS)ON.CC=O | 206 ± 3 | 43 ± 3 | loss of acetaldehyde |
| C[C@H]1O[C@](C)(ON)CS1 | 208 ± 3 | -94 ± 3 |  |
| CC1(ON)CSCCO1 | 252 ± 9 | -79 ± 3 |  |
| CC(=O)CS.NCC=O | 271 ± 9 | -157 ± 3 |  |

# C1[B-]23C[N+]12C3.NC(=O)[SiH2]O

| product | barrier (kJ/mol) | reaction energy (kJ/mol) | kind |
|---|---|---|---|
| NC1([SiH2]O)C[N+]23C[B-]2(C3)O1 | 59 ± 3 | -146 ± 3 |  |
| NB1CN(CC(=O)[SiH2]O)C1 | 101 ± 3 | -207 ± 3 |  |
| CN1CB(NC(=O)[SiH2]O)C1 | 137 ± 4 | -214 ± 3 |  |

# C/C=C(N=O)\C(N)=C\N

| product | barrier (kJ/mol) | reaction energy (kJ/mol) | kind |
|---|---|---|---|
| C[C@H]1C(N=O)=C(N)[C@H]1N | 127 ± 3 | 6 ± 3 | ring closure (ring of 4) |
| C=C/C(N=O)=C(/N)CN | 159 ± 3 | -21 ± 3 | [1,5] hydrogen shift |
| C/C=C(/N[O-])C(=N)C=[NH2+] | 219 ± 9 | 75 ± 9 | [1,4] hydrogen shift |
| CCC1=[N+]([O-])C(N)C1=N | 225 ± 9 | -37 ± 3 |  |

# C=CC1=CCOCC1=O

| product | barrier (kJ/mol) | reaction energy (kJ/mol) | kind |
|---|---|---|---|
| O=C1COCC2CC=C12 | 199 ± 2 | 69 ± 2 | ring closure (ring of 4) |
| C=CC1=CCOC=C1O | 300 ± 2 | 51 ± 2 | [1,3] hydrogen shift |
| C=C=C1[C@H]2COC[C@@]12O | 330 ± 9 | 199 ± 2 |  |
| C=CC1=C(O)COC=C1 | 330 ± 2 | 24 ± 2 | [1,5] hydrogen shift |

# N=NC=O

| product | barrier (kJ/mol) | reaction energy (kJ/mol) | kind |
|---|---|---|---|
| N#N.[C-]#[O+].[H][H] | 118 ± 1 | -175 ± 1 |  |
| C1=NNO1 | 236 ± 1 | 161 ± 1 | ring closure (ring of 4) |
| N=N.[C-]#[O+] | 275 ± 1 | -1 ± 1 | loss of carbon monoxide |